Isomers, calculated energies in kcal/mol (gas phase, no zero-point energy; best shapes found; from a machine-learned potential, ±0.6 kcal/mol)

C=NOC(C)(N)C(=O)F < C/C(N)=C(\F)OCN=O ≈ C/C(N)=C(/F)OCN=O
0, 42, 42

---

CO[C@H]1SC=C[Si@H]1C < C#C[Si](C)(S)COC < C#C[Si@@H](C)[C@H](S)OC
0, 2, 26